Addition, calculated (gas phase, electronic energies; relative to separate molecules; closed-shell steps only)

barrier in kcal/mol
C=CO.COC1=CC(=O)OC1=O>>C=COC1(O)C=C(OC)C(=O)O1  42 ± 1
CC#CC1=CC(=O)OC1=O.S>>CC#CC1(S)C=C(O)OC1=O  56 ± 2
O=C1C=CC(=O)O1.[N-]=[N+]=N>>[N-]=[N+]=NC1CC(=O)OC1=O  31 ± 1
F.O=CC1=CC(=O)OC1=O>>O=CC1=CC(O)(F)OC1=O  39 ± 1
O=C1C=CC(=O)O1.S>>O=C1OC(O)=CC1S  57 ± 1
CCC1=CC(=O)OC1=O.F>>CC[C@H]1C(=O)OC(=O)[C@@H]1F  59 ± 1